Computed reactions and their energies (electronic energies, gas phase; products apart; ±0.6 kcal/mol)

C#CN(CNO)SCS

| product | reaction energy (kcal/mol) | kind |
|---|---|---|
| C=C=NSCS.C=NO | -5.2 |  |
| C=C=NCNO.S=CS | -7.2 |  |
| C=C=NSCS.C=[NH+][O-] | +5.8 |  |
| ONCN1[C]CSCS1 | -4.9 |  |
| C=C1SCSN1CNO | -32.5 |  |

BC1(CC)CCC1=O

| product | reaction energy (kcal/mol) | kind |
|---|---|---|
| CCC1BCCC1=O | -26.3 |  |
| BC(=C=O)CC.C=C | +11.6 | retro-[2+2] cycloaddition |
| BC(=C)CC.C=C=O | +23.9 | retro-[2+2] cycloaddition |
| BC1(CC)CC=C1O | +16.2 |  |

CC1=C(C(=O)OC(=O)P)C1

| product | reaction energy (kcal/mol) | kind |
|---|---|---|
| CC1(OC(=O)P)CC1=C=O | -3.8 | [3,3] sigmatropic shift |
| CC1=C(C(=O)O)C1.O=C=P | +6.6 |  |
| CC1=C(C(=O)OC(O)=P)C1 | +12.3 | [1,3] hydrogen shift |
| CC1=CC/1=C(\O)OC(=O)P | +23.0 | [1,5] hydrogen shift |

CSC(O)N(O)C(=O)Cl

| product | reaction energy (kcal/mol) | kind |
|---|---|---|
| CSC=O.O/N=C(/O)Cl | +14.3 |  |
| CSC=O.O/N=C(\O)Cl | +12.0 |  |
| CSC(=O)Cl.O/C=N/O | +5.9 |  |
| CS.O=CN(O)C(=O)Cl | +5.6 | loss of methanethiol |
| CSC(O)N=O.Cl.[C-]#[O+] | +32.9 |  |

C=NC(CC)C(=O)CC

| product | reaction energy (kcal/mol) | kind |
|---|---|---|
| C#N.CC/C=C(\O)CC | +12.9 | loss of hydrogen cyanide |
| C=C.CCC(=O)/C=N/C | +24.5 | loss of ethylene |
| CCC1=NCOC1CC | -7.2 |  |
| CCC1(CC)C=NCO1 | -3.8 |  |
| CCC1=C(CC)OCN1 | +2.1 |  |
| C=NC(CC)/C(O)=C/C | +8.4 | [1,3] hydrogen shift |
| C=N/C=C/C.CCC=O | +26.0 |  |
| CC[C@H]1N=CO[C@H]1CC | -10.2 |  |
| CCC1NCCCC1=O | -13.9 |  |

C=CN(C#CC)CN

| product | reaction energy (kcal/mol) | kind |
|---|---|---|
| C=CN=C=CC.C=N | +12.2 |  |
| C=N.CC#C/N=C\C | +16.8 |  |
| C=N.CC#C/N=C/C | +16.5 |  |
| C=CNC#CC.C=N | +21.8 |  |
| C=C=[C-]/[N+](=C\C)CN | +31.0 | [1,6] hydrogen shift |
| C=CN1CN/C1=C\C | -9.0 |  |